Lowest calculated barriers found (gas phase, no zero-point energy; reactants and products apart; closed-shell steps only; machine-learned potential)

Reactions of O=C/C=C\O[N+](=O)[O-]

| product | barrier (kJ/mol) | reaction energy (kJ/mol) | kind |
|---|---|---|---|
| O=C=CC=O.O=NO | 177 ± 2 | -112 ± 2 |  |

---

Reactions of C=C[Si](C)(C)C

| product | barrier (kJ/mol) | reaction energy (kJ/mol) | kind |
|---|---|---|---|
| CC1C[Si]1(C)C | 335 ± 9 | 80 ± 2 |  |
| C=C.C=[Si](C)C | 377 ± 2 | 225 ± 2 | loss of ethylene |
| C.C=C[Si](=C)C | 389 ± 2 | 216 ± 2 | loss of methane |
| C#C.C[SiH](C)C | 389 ± 2 | 192 ± 2 | loss of acetylene |
| C.C[Si]1(C)C=C1 | 419 ± 2 | 179 ± 2 | loss of methane |
| C.C=C=[Si](C)C | 427 ± 2 | 243 ± 2 | loss of methane |

---

Reactions of NCC(CC(F)F)[N+](=O)[O-]

| product | barrier (kJ/mol) | reaction energy (kJ/mol) | kind |
|---|---|---|---|
| N/C=C\CC(F)F.O=NO | 216 ± 3 | 57 ± 3 |  |
| NC/C=C/C(F)F.O=NO | 220 ± 3 | 90 ± 3 |  |
| NC/C=C\C(F)F.O=NO | 225 ± 3 | 99 ± 3 |  |
| NCC(CC(F)F)ON=O | 263 ± 3 | 6 ± 3 | [1,2] shift of a group |
| NC/C(CC(F)F)=[N+](\[O-])O | 289 ± 3 | 47 ± 3 | [1,3] hydrogen shift |
| NC/C(CC(F)F)=[N+](/[O-])O | 293 ± 3 | 50 ± 3 | [1,3] hydrogen shift |

---

Reactions of C=CC/C=C\c1ccco1

| product | barrier (kJ/mol) | reaction energy (kJ/mol) | kind |
|---|---|---|---|
| C1=CCCC2C=COC2=C1 | 258 ± 2 | -24 ± 2 |  |
| C=C[C@@H]1C[C@H]1c1ccco1 | 268 ± 2 | 28 ± 2 |  |

---

Reactions of F[B-](F)(F)/[NH+]=C/c1ccco1

| product | barrier (kJ/mol) | reaction energy (kJ/mol) | kind |
|---|---|---|---|
| FB(F)NC(F)c1ccco1 | 186 ± 3 | 83 ± 3 | [1,3] shift of a group |
| O=CC=C=C/C=[NH+]/[B-](F)(F)F | 403 ± 3 | 135 ± 3 |  |
| O=CCC=C=C=[NH+][B-](F)(F)F | 498 ± 3 | 214 ± 3 |  |

---

Reactions of CCCC(=C=O)NC

| product | barrier (kJ/mol) | reaction energy (kJ/mol) | kind |
|---|---|---|---|
| CN[C@@]1(C=O)C[C@@H]1C | 190 ± 2 | -11 ± 2 |  |
| C=N.CCCC#CO | 269 ± 2 | 173 ± 2 |  |

---

Reactions of C=Cc1ccccc1.c1ccoc1

| product | barrier (kJ/mol) | reaction energy (kJ/mol) | kind |
|---|---|---|---|
| C1=C[C@@H]2O[C@H]1C[C@@H]2c1ccccc1 | 92 ± 2 | -44 ± 2 | [4+2] cycloaddition |
| C=C[C@]12C=C[C@H](C=C1)[C@@H]1C=CO[C@@H]12 | 183 ± 2 | 79 ± 2 | [4+2] cycloaddition |
| C=CC1=CC(c2ccco2)C=CC1 | 247 ± 3 | 26 ± 2 | addition |
| C=CC1(c2ccco2)C=CCC=C1 | 264 ± 2 | 55 ± 2 | addition |
| C1=CC/C(=C/Cc2ccoc2)C=C1 | 347 ± 2 | 33 ± 2 | addition |

---

Reactions of C#CC1CC1=S.FC1CPCS1

| product | barrier (kJ/mol) | reaction energy (kJ/mol) | kind |
|---|---|---|---|
| C#CC1CC12S[PH]21CSC(F)C1 | 11 ± 4 | -77 ± 4 | [2+1] cycloaddition |
| C#CC12CC1S[PH]21CSC(F)C1 | 209 ± 4 | -84 ± 4 |  |

---

Reactions of CC(CN)C1(O)CC1

| product | barrier (kJ/mol) | reaction energy (kJ/mol) | kind |
|---|---|---|---|
| C/C=C(\O)CC.C=N | 285 ± 2 | 58 ± 2 |  |
| CCC(=O)C(C)CN | 298 ± 2 | -85 ± 2 |  |
| CC/C(O)=C(\C)CN | 303 ± 9 | -50 ± 2 |  |
| C=C[C@@H](O)[C@H](C)CN | 309 ± 3 | -11 ± 2 |  |
| CC(CN)C1=CC1.O | 356 ± 2 | 168 ± 2 | loss of water |
| CCCN.O=C1CC1 | 429 ± 2 | 133 ± 2 |  |
| C=N.CCC1(O)CC1 | 454 ± 2 | 108 ± 2 |  |

---

Reactions of C=C1O[C@@H](O)[C@@H]1F

| product | barrier (kJ/mol) | reaction energy (kJ/mol) | kind |
|---|---|---|---|
| CC(=O)C(F)C=O | 178 ± 2 | -89 ± 2 |  |
| C=C(O)C(F)C=O | 186 ± 2 | -49 ± 2 |  |
| O=C1C[C@H](O)[C@@H]1F | 209 ± 9 | -37 ± 2 | [1,3] shift of a group |
| C=C1C=C(O)O1.F | 330 ± 2 | 69 ± 2 | loss of hydrogen fluoride |
| C=C(CF)OC=O | 347 ± 2 | -73 ± 2 |  |
| C#CC(F)C(O)O | 357 ± 2 | 35 ± 2 |  |

---

Reactions of C=CCl.CO

| product | barrier (kJ/mol) | reaction energy (kJ/mol) | kind |
|---|---|---|---|
| COC(C)Cl | 226 ± 2 | -103 ± 2 | addition |
| COCCCl | 227 ± 2 | -73 ± 2 | addition |

---

Reactions of CC#CC(=N)OC(=O)O

| product | barrier (kJ/mol) | reaction energy (kJ/mol) | kind |
|---|---|---|---|
| CC#CC#N.O=C(O)O | 87 ± 3 | -11 ± 3 |  |
| CC(O)=C=C=N.O=C=O | 226 ± 3 | -3 ± 3 | loss of carbon dioxide |